Computed reactions, easiest found (electronic energies, gas phase; products apart; from a machine-learned potential, ±0.6 kcal/mol)

product, barrier, reaction energy (kcal/mol)

# C=CC1=CC(N)CC1=S
C=CC1=C([S-])CC(=[NH2+])C1	48	22
C=CC1=CC([NH3+])C=C1[S-]	53	39
C/C=C1/C(=S)C[C@@H]2N[C@H]12	65	11
C=C[C@@H]1C(=S)C[C@H]2N[C@@H]12	65	18
C=CC1=C(SN)CC=C1	72	7

# CN1CC(O)/C1=C(\O)F
CN1CC=C1C(=O)F.O	32	-8
CN1CC(O)C1=C=O.F	53	15
CN1C[C@@H](O)[C@@H]1C(=O)F	56	-25
CN(C)/C(C=O)=C(/O)F	79	-25